Computed reactions, easiest found (electronic energies, gas phase; reactants and products apart; closed-shell steps only)

{
  "reactant": "C=C/C(CF)=C(/O)C(C)CS",
  "reactions_kcal_mol": [
    {
      "product": "C=CC(=C)C(=O)C(C)CS.F",
      "barrier": 27.7,
      "reaction_energy": 2.1,
      "error": 0.8,
      "type": "loss of hydrogen fluoride"
    },
    {
      "product": "C[C@@H](CS)[C@]1(O)CC=C1CF",
      "barrier": 44.0,
      "reaction_energy": 11.5,
      "error": 0.8,
      "type": "ring closure (ring of 4)"
    },
    {
      "product": "C=C[C@@H](CF)[C@]1(O)SC[C@@H]1C",
      "barrier": 50.7,
      "reaction_energy": 4.1,
      "error": 0.8
    },
    {
      "product": "C/C=C(\\CF)C(=O)C(C)CS",
      "barrier": 78.5,
      "reaction_energy": -8.8,
      "error": 0.8,
      "type": "[1,5] hydrogen shift"
    },
    {
      "product": "C=CC(=C=O)CF.CCCS",
      "barrier": 91.2,
      "reaction_energy": 18.9,
      "error": 0.8
    }
  ]
}

{
  "reactant": "COC1(N)[BH2-][NH2+]1.CSC(N)C=N",
  "reactions_kcal_mol": [
    {
      "product": "COC(N)(N)[BH2-]/[NH+]=C/C(N)SC",
      "barrier": 7.7,
      "reaction_energy": -23.6,
      "error": 0.8
    }
  ]
}

{
  "reactant": "Cc1c[nH]c(CN)n1",
  "reactions_kcal_mol": [
    {
      "product": "CC1=NC(CN)N=C1",
      "barrier": 51.4,
      "reaction_energy": 15.7,
      "error": 0.6,
      "type": "[1,5] hydrogen shift"
    },
    {
      "product": "CC1=NC(CN)=NC1",
      "barrier": 53.0,
      "reaction_energy": 13.8,
      "error": 0.6,
      "type": "[1,5] hydrogen shift"
    },
    {
      "product": "C/C(C=N)=N/[C]CN",
      "barrier": 66.1,
      "reaction_energy": 63.1,
      "error": 0.6,
      "type": "ring opening"
    },
    {
      "product": "CC1=NC2(CN2)NC1",
      "barrier": 84.3,
      "reaction_energy": 36.5,
      "error": 0.6
    }
  ]
}

{
  "reactant": "COC1(CSC(C)C)CN1",
  "reactions_kcal_mol": [
    {
      "product": "CC(C)SCC1=NC1.CO",
      "barrier": 62.6,
      "reaction_energy": 23.8,
      "error": 0.7,
      "type": "loss of methanol"
    },
    {
      "product": "C/N=C(/CSC(C)C)OC",
      "barrier": 65.0,
      "reaction_energy": -17.8,
      "error": 0.7
    },
    {
      "product": "CC(C)S/C=C1/CN1.CO",
      "barrier": 77.7,
      "reaction_energy": 28.7,
      "error": 0.7,
      "type": "loss of methanol"
    },
    {
      "product": "CC(C)SCC1=CN1.CO",
      "barrier": 86.6,
      "reaction_energy": 58.3,
      "error": 0.7,
      "type": "loss of methanol"
    },
    {
      "product": "COC1=NC1.CSC(C)C",
      "barrier": 103.9,
      "reaction_energy": 26.8,
      "error": 0.7
    }
  ]
}

{
  "reactant": "BOC(C)=O.SC#CC#CBr",
  "reactions_kcal_mol": [
    {
      "product": "CC(=O)O/[BH-]=C(/C#CBr)C=[SH+]",
      "barrier": 8.4,
      "reaction_energy": -54.2,
      "error": 0.8,
      "type": "addition"
    },
    {
      "product": "BOC(C)(O)C(=C=S)C#CBr",
      "barrier": 17.6,
      "reaction_energy": -15.5,
      "error": 0.8,
      "type": "addition"
    },
    {
      "product": "BO.CC(=O)SC#CC#CBr",
      "barrier": 32.0,
      "reaction_energy": -2.2,
      "error": 0.8
    },
    {
      "product": "CC(=O)O/[BH-]=C(/Br)C#CC=[SH+]",
      "barrier": 33.6,
      "reaction_energy": -49.7,
      "error": 0.8,
      "type": "addition"
    },
    {
      "product": "CC(=O)OBC(S)=C=C=CBr",
      "barrier": 33.9,
      "reaction_energy": -50.5,
      "error": 0.8,
      "type": "addition"
    },
    {
      "product": "BOC1(C)OC(S)=C=C=C1Br",
      "barrier": 46.0,
      "reaction_energy": 18.6,
      "error": 0.8,
      "type": "[4+2] cycloaddition"
    },
    {
      "product": "BOC(=C)O/C(Br)=C/C#CS",
      "barrier": 46.0,
      "reaction_energy": -8.2,
      "error": 0.8,
      "type": "addition"
    }
  ]
}

{
  "reactant": "C=CC1=C(O)OC=CC1",
  "reactions_kcal_mol": [
    {
      "product": "C/C=C1/CC=COC1=O",
      "barrier": 23.2,
      "reaction_energy": -14.4,
      "error": 0.4,
      "type": "[1,5] hydrogen shift"
    },
    {
      "product": "C=CC1=CC[C@@H]2O[C@]12O",
      "barrier": 78.6,
      "reaction_energy": 14.4,
      "error": 0.4
    }
  ]
}

{
  "reactant": "C[SiH2]C1(C)CC1",
  "reactions_kcal_mol": [
    {
      "product": "C=CC(C)[SiH2]C",
      "barrier": 67.6,
      "reaction_energy": -4.2,
      "error": 2.1
    },
    {
      "product": "C/C=C(/C)[SiH2]C",
      "barrier": 68.6,
      "reaction_energy": -6.4,
      "error": 0.5
    },
    {
      "product": "CC/C(C)=[SiH]/C",
      "barrier": 69.3,
      "reaction_energy": 14.3,
      "error": 2.0
    },
    {
      "product": "C=C(CC)[SiH2]C",
      "barrier": 74.7,
      "reaction_energy": -5.2,
      "error": 2.0
    },
    {
      "product": "C=[SiH2].CC1CC1",
      "barrier": 91.0,
      "reaction_energy": 53.2,
      "error": 0.5
    },
    {
      "product": "C.C[C@@]12C[C@@H]1[SiH2]2",
      "barrier": 96.8,
      "reaction_energy": 41.2,
      "error": 0.5,
      "type": "loss of methane"
    },
    {
      "product": "CCC1(C)C[SiH2]1",
      "barrier": 111.5,
      "reaction_energy": 13.1,
      "error": 0.7
    }
  ]
}

{
  "reactant": "C[C@@H]1C[C@H]2CC[C@]1(C)[C@@H](C)C2",
  "reactions_kcal_mol": [
    {
      "product": "C=C1CC[C@@H](CCC)C[C@H]1C",
      "barrier": 107.8,
      "reaction_energy": 10.6,
      "error": 0.5
    }
  ]
}

{
  "reactant": "C/C=C\\C(F)(N=S)OC",
  "reactions_kcal_mol": [
    {
      "product": "C=C[C@@H]1N(S)[C@]1(F)OC",
      "barrier": 22.6,
      "reaction_energy": 2.0,
      "error": 2.1
    },
    {
      "product": "C/C=C\\C(F)=N/S.C=O",
      "barrier": 33.4,
      "reaction_energy": -6.6,
      "error": 2.1,
      "type": "loss of formaldehyde"
    },
    {
      "product": "C=C[C@@H]1N(S)[C@@]1(F)OC",
      "barrier": 50.1,
      "reaction_energy": 1.9,
      "error": 2.1
    }
  ]
}

{
  "reactant": "C=CC(=C=O)/C(S)=N\\C",
  "reactions_kcal_mol": [
    {
      "product": "C=C/C(C=O)=C(\\S)N=C",
      "barrier": 23.2,
      "reaction_energy": 1.9,
      "error": 0.6,
      "type": "[1,5] hydrogen shift"
    },
    {
      "product": "C=CC(=C=O)C(=S)NC",
      "barrier": 25.3,
      "reaction_energy": -16.1,
      "error": 0.6,
      "type": "[1,3] hydrogen shift"
    }
  ]
}

{
  "reactant": "C=C1CC(Cl)CNN1C",
  "reactions_kcal_mol": [
    {
      "product": "[CH2-][N+]1=C(C)CC(Cl)CN1",
      "barrier": 50.9,
      "reaction_energy": 27.5,
      "error": 0.7,
      "type": "[1,4] hydrogen shift"
    },
    {
      "product": "C/N=C(\\C)CC(Cl)C=N",
      "barrier": 52.1,
      "reaction_energy": -14.9,
      "error": 0.8
    },
    {
      "product": "C=C1CC=CNN1C.Cl",
      "barrier": 60.9,
      "reaction_energy": 16.9,
      "error": 0.6,
      "type": "loss of hydrogen chloride"
    },
    {
      "product": "C=NC(=C)CC(Cl)CN",
      "barrier": 70.3,
      "reaction_energy": -8.4,
      "error": 0.7
    },
    {
      "product": "C=C(CC(Cl)C=N)NC",
      "barrier": 71.3,
      "reaction_energy": -11.9,
      "error": 0.7
    },
    {
      "product": "CN1N2C[C@@H](Cl)C[C@]12C",
      "barrier": 75.4,
      "reaction_energy": 1.6,
      "error": 0.7
    },
    {
      "product": "C=NN(C)C(=C)CCCl",
      "barrier": 84.2,
      "reaction_energy": 10.9,
      "error": 2.1
    }
  ]
}

{
  "reactant": "C#COC.C=C(F)C1CC1",
  "reactions_kcal_mol": [
    {
      "product": "C=C(CC(F)=C1CC1)OC",
      "barrier": 35.3,
      "reaction_energy": -38.6,
      "error": 0.7,
      "type": "addition"
    }
  ]
}